Computed barriers for different R in [R]C(N)(O)CS(C)(=O)=O (loss of ammonia) (electronic energies, gas phase; products apart; lowest routes found; from a machine-learned potential, ±0.7 kcal/mol)

R = propargyl: C#CCC(N)(O)CS(C)(=O)=O → C#CCC(=O)CS(C)(=O)=O.N

| R | barrier (kcal/mol) | reaction energy (kcal/mol) |
|---|---|---|
| hydroxy | 34 | 0 |
| chloromethyl | 34 | 13 |
| cyclopropyl | 41 | 8 |
| 2-oxopropyl | 41 | 12 |
| propargyl | 43 | 11 |
| fluoro | 51 | 12 |